Calculated reaction energies (gas phase, no zero-point energy; reactants and products apart; closed-shell steps only; from a machine-learned potential, ±2 kJ/mol)

C(#[CH:1])[CH:2]1C[S:5][S:4][CH2:3]1 → C1=[CH:1][S:5]C[CH:2]=1.[CH2:3]=[S:4] (fragmentation): broken C2–C3, S4–S5; formed C1–S5; ΔE +291 kJ/mol

C#C[CH:1]1[CH2:2][S:3][S:4][CH2:5]1 → C#C[CH2:1][CH:2]=[S:3].[S:4]=[CH2:5] (fragmentation): broken C1–C5, C2–H6, S3–S4; formed C1–H6; ΔE +198 kJ/mol

C#CC1[CH2:1][S:2][S:3][CH2:4]1 → C#CC([CH:1]=[S:2])[CH:4]=[S:3].[H:5][H:6] (loss of hydrogen): broken C1–H5, S2–S3, C4–H6; formed H5–H6; ΔE +242 kJ/mol

C/[CH:2]=C(\N)N=[CH2:1].NSOCN[CH3:3] → C[CH2:2]/C(N)=N\[CH2:1][CH2:3]NCOSN (addition): broken C3–H4; formed C1–C3, C2–H4; ΔE -136 kJ/mol

CCCC([NH2:3])=[S:4].NC1C[CH:1]=[N:2]C1 → CCCC(=[NH:3])[S:4][N:2]1CC(N)C[CH2:1]1 (addition): broken N3–H5; formed C1–H5, N2–S4; ΔE +10 kJ/mol